Loss of methane, calculated barrier and reaction energy (gas phase, electronic energies; products apart; closed-shell steps only)

barrier, reaction energy in eV
CC(C)C(C)(O)CCl → C.CC(C)C(=O)CCl: 3.87 ± 0.02, +0.44 ± 0.02
CCCC[SiH](C)C=N → C.CCCC[SiH]=C=N: 4.35 ± 0.09, +2.08 ± 0.02
C[C@@H](O)[C@H]1OCC[C@H]1NO → C.O=C[C@H]1OCC[C@H]1NO: 3.88 ± 0.03, +0.63 ± 0.03
CCC/C=C(/CC)SC → C.CC/C=C/C(=S)CC: 2.94 ± 0.03, +0.47 ± 0.03
C[C@@H]1N[C@@H](OCBr)CCO1 → BrCOC1CCOC=N1.C: 4.26 ± 0.03, +0.51 ± 0.03
CCC(C)(C)/C(C)=C\N → C.CC/C(C)=C(/C)C=N: 3.54 ± 0.03, +0.48 ± 0.03
CS[C@@]1(N)CNCC[C@H]1C → C.C[C@@H]1CCN[C@@H]2S[C@]12N: 3.77 ± 0.03, +0.63 ± 0.03
[BH3-]O[P+](OC)(OC)OCC#C → BOP(=O)(OC)OCC#C.C: 2.30 ± 0.03, -1.46 ± 0.03
CCC12O[B-]1(C)C2=[OH+] → C.C=C1OB(C)C1=O: 3.21 ± 0.03, +0.16 ± 0.03
C[Si@@H]1C(F)=C(Br)[C@H]1N → C.NC1=C(Br)C(F)=[SiH]1: 4.49 ± 0.03, +1.89 ± 0.02
CCC(C[SiH2]C)C(C)=N → C.CCC(C#N)C[SiH2]C: 4.27 ± 0.03, +0.14 ± 0.03
C/C=C(/C=N)C(C)F → C.C=C/C(C=N)=C\F: 3.87 ± 0.02, +1.11 ± 0.02
CC1=C(O)CO[SiH]1C → C.CC1=[SiH]OCC1=O: 4.02 ± 0.02, +1.73 ± 0.03